Isomers, calculated energies in kJ/mol (gas phase, electronic energies; best shapes found; from a machine-learned potential, ±3 kJ/mol)

| isomer | energy |
|---|---|
| CSC1=NC2(C)SN2O1 | 0 |
| C=C1N=C(SC)ONS1 | 29 |
| C=C1N(C(=O)SC)S1=N | 52 |

---

| isomer | energy |
|---|---|
| C#CB1CCC(=N)CS1 | 0 |
| C#CB1CCC(N)=CS1 | 4 |
| C#CB1CC=C([NH3+])[CH-]S1 | 249 |
| C#CB1CCC([NH3+])=[C-]S1 | 264 |

---

| isomer | energy |
|---|---|
| C=C1OCC(Cl)=C1C(S)Cl | 0 |
| C=C/C(=C(/Cl)C=O)C(S)Cl | 31 |
| C=C=C(C(=O)CCl)C(S)Cl | 63 |
| CC1=C([C@@]2(Cl)CO2)[C@H](Cl)S1 | 87 |
| C#C/C(=C(/Cl)CO)C(S)Cl | 127 |
| C=C=C([C@@H](S)Cl)[C@@]1(Cl)CO1 | 171 |

---

| isomer | energy |
|---|---|
| N/C=C/CN=C=C=CF | 0 |
| C=N/C(C#CF)=C/CN | 52 |
| NCC1CN=C=C=C1F | 67 |
| NCC1CN=C1C#CF | 69 |